Easiest reactions found, calculated (electronic energies, gas phase; from a machine-learned potential)

{
  "reactant": "O=C=C(Cl)OC1C=NC=N1",
  "reactions_kj_mol": [
    {
      "product": "[O-]C1=C(Cl)OC2C=NC=[N+]12",
      "reaction_energy": 13,
      "barrier": 50,
      "error": 9,
      "type": "ring closure (ring of 5)"
    },
    {
      "product": "O=C=C(Cl)OC1=NC=NC1",
      "reaction_energy": -44,
      "barrier": 102,
      "error": 3,
      "type": "[1,5] hydrogen shift"
    },
    {
      "product": "O=C=C(Cl)Oc1cnc[nH]1",
      "reaction_energy": -68,
      "barrier": 164,
      "error": 3,
      "type": "[1,5] hydrogen shift"
    }
  ]
}